Loss of ketene: 8 computed examples (electronic energies, gas phase; products apart; closed-shell steps only; from a machine-learned potential, ±0.6 kcal/mol)

reaction energy, barrier in kcal/mol
C#COC(CS)C(=O)CC → C=C=O.CCC(=O)/C=C/S: -21.8, 31.8
C#COCCS → C=C=O.C=CS: -17.6, 33.8
C=C(O)C(F)(C=O)N=O → C=C=O.O=N/C(F)=C\O: 15.4, 38.5
C=C(O)SN(C)O → C=C=O.CN(O)S: 17.9, 48.8
C=C(O)C=C=C(C)CN → C#CC(C)CN.C=C=O: 22.8, 53.0
N=C(O)C([SiH3])CC=O → C=C=O.N/C(O)=C/[SiH3]: 28.2, 82.4
C=CCC(F)(CF)C(C)=O → C=C=O.C=CCC(F)CF: 29.5, 92.2
CC(=O)CC1(O)CN1C → C=C=O.CN1CC1(C)O: 30.1, 93.7